CC#CCOC(C)=O with 9 partners: lowest calculated barriers found (gas phase, electronic energies; relative to separate molecules; closed-shell steps only; ±0.03 eV)

| partner | products | barrier (eV) | reaction energy (eV) |
|---|---|---|---|
| formaldehyde oxide | CC#CCOC1(C)OCOO1 | -0.06 | -1.78 |
| nitrone | CC(=O)OCC1=C(C)ON(C)C1 | 0.54 | -2.18 |
| vinyl alcohol | CC(=O)OC/C=C(\C)CC=O | 1.20 | -1.92 |
| hydrogen bromide | C/C=C1\COC(C)(Br)O1 | 1.43 | -0.96 |
| methyl vinyl ether | COCCC(C)=C=COC(C)=O | 1.43 | -0.83 |
| 1,3-butadiene | C=C=C(COC(C)=O)C(C)C=C | 1.48 | -0.97 |
| ammonia | CC#CCOC(C)(N)O | 1.73 | 0.19 |
| phosphine | CC(=O)OC/C=C(\C)P | 2.18 | -1.57 |
| hydroxylamine | C/C=C(\COC(C)=O)ON | 2.43 | -1.28 |